Computed activation energies (gas phase, no zero-point energy; machine-learned potential)

product, barrier (kcal/mol)

**COC(=O)C[Si](C)(C)Cl**
C=C(OC)O[Si](C)(C)Cl	34.7 ± 0.6
C=C=O.CO[Si](C)(C)Cl	39.3 ± 0.6
CO/C(O)=C/[Si](C)(C)Cl	65.8 ± 0.6
COC(=O)C=[Si](C)C.Cl	73.6 ± 0.6
**C=C=C(O)N1[C@H](N)[C@@H]1N**
C=C/C(O)=N\C(N)=C\N	22.0 ± 0.7
C=C/C(O)=N/C(N)C=N	24.0 ± 0.6
C=C=C(O)NC(N)C=N	29.8 ± 0.7
C=CC(=O)N1[C@H](N)[C@@H]1N	38.0 ± 0.7
C#C/C(O)=N\C(N)CN	38.1 ± 2.1
**C/C(O)=C(\S)CC(C)P**
C[C@@H](P)C[C@@H]1S[C@]1(C)O	43.2 ± 0.6
CC(=O)[C@@H](S)C[C@@H](C)P	58.0 ± 0.7
C=C(S)C(C)=O.CCP	62.8 ± 0.6
C=C(S)C(C)O.C=CP	64.2 ± 0.6
C[C@@H]1C[C@H](S)[C@](C)(O)P1	77.8 ± 2.1
C=C=C(S)CC(C)P.O	84.1 ± 0.6
C.CC(P)CC(S)=C=O	89.7 ± 0.6
CC(O)=C=CC(C)P.S	90.5 ± 0.7